Calculated barriers (gas phase, no zero-point energy)

C=[C:1]=C(CP)[O:2][CH2:3][CH3:4] → C=[CH:1]C(CP)=[O:2].[CH2:3]=[CH2:4] (loss of ethylene): broken O2–C3, C4–H5; formed C1–H5; Ea = 2.05 ± 0.02 eV

C[CH2:4][O:3][C:2](=C=[CH2:1])CP → C[CH:4]=[O:3].PC[C:2]#C[CH3:1] (loss of acetaldehyde): broken C2–O3, C4–H5; formed C1–H5; Ea = 2.16 ± 0.02 eV

C=C=C(CP)[O:1][CH2:2][CH3:3] → C=C=C(CP)[OH:1].[CH2:2]=[CH2:3] (loss of ethylene): broken O1–C2, C3–H4; formed O1–H4; Ea = 3.08 ± 0.02 eV

CCOC(C[PH2:3])=[C:2]=[CH2:1] → CCOC1=[CH:2][CH2:1][PH:3]C1 (rearrangement): broken P3–H4; formed C1–P3, C2–H4; Ea = 3.40 ± 0.02 eV

CCC1C[BH-:1]2[C:2]1(C(C)=S)[SH+:3]2 → CCC1C[BH2-:1][S+:3]=[C:2]1C(C)=S (rearrangement): broken B1–C2, S3–H4; formed B1–H4; Ea = 0.94 ± 0.03 eV

CCC1C[BH-:1]2[SH+][C:2]12C(C)=S → CCC1C[BH:1][SH+]/[C:2]1=C(\C)[S-] (ring opening): broken B1–C2; Ea = 1.09 ± 0.03 eV

CCC1C[BH-:1]2[C:2]1(C(C)=[S:4])[SH+:3]2 → CCC(C[BH:1][SH:3])[C:2]1=C(C)[S:4]1 (rearrangement): broken B1–C2, C2–S3; formed C2–S4; Ea = 1.22 ± 0.03 eV

CCC1C[BH-]2[SH+]C21C([CH3:1])=[S:2] → CCC1C[BH-]2[SH+]C21C(=[CH2:1])[SH:2] ([1,3] hydrogen shift): broken C1–H3; formed S2–H3; Ea = 2.56 ± 0.03 eV

C[C@@:1]12C=C[C@@H:2]1[C@@H]2Br → C[C:1]1=CC=[CH:2]C1Br (ring opening): broken C1–C2; Ea = 0.90 ± 0.09 eV

C[C@@:1]12C=[CH:2][C@@H:3]1[C@@H:4]2Br → C[C:1]1=C[CH2:2]/[C:3]1=[CH:4]\Br (rearrangement): broken C1–C4, C3–H5; formed C2–H5; Ea = 2.49 ± 0.09 eV